Computed barriers and reaction energies (gas phase, electronic energies; reactants and products apart; closed-shell steps only; from a machine-learned potential)

reactant: F[C:3](F)=[S:4].O=S=N[C:1](=O)[N:2]=O
product: O=S=N[C:1](=O)[C:3](F)(F)[S:4][N:2]=O
bonds: broken C1-N2; formed C1-C3, N2-S4
barrier: 24.9 ± 0.8 kcal/mol
reaction energy: -17.9 ± 0.8 kcal/mol

reactant: F[C:6](=S)[F:5].O=[S:3]=NC(=[O:1])[N:2]=[O:4]
product: O=[S:3]1N=C([O:1][C:6](F)=S)[N:2]([F:5])[O:4]1
bonds: broken F5-C6; formed O1-C6, N2-F5, S3-O4
barrier: 48.9 ± 0.8 kcal/mol
reaction energy: 22.5 ± 0.8 kcal/mol

reactant: C[N:1](C=[S:2])[CH2:3][NH2:4]
product: C/[N:1]=C/[SH:2].[CH2:3]=[NH:4]
bonds: broken N1-C3, N4-H5; formed S2-H5
barrier: 39.6 ± 0.4 kcal/mol
reaction energy: 33.1 ± 0.4 kcal/mol

reactant: C[N:1](C=[S:2])[CH2:3][NH2:4]
product: C/[N:1]=C\[SH:2].[CH2:3]=[NH:4]
bonds: broken N1-C3, N4-H5; formed S2-H5
barrier: 45.8 ± 0.4 kcal/mol
reaction energy: 33.0 ± 0.4 kcal/mol

reactant: C[N:1](C=S)[CH2:2][NH2:3]
product: C[NH:1]C=S.[CH2:2]=[NH:3]
bonds: broken N1-C2, N3-H4; formed N1-H4
barrier: 62.0 ± 0.5 kcal/mol
reaction energy: 21.4 ± 0.4 kcal/mol

reactant: C[N:1]([CH:2]=S)[CH2:3][NH2:4]
product: C[N:1]=[CH2:3].S=[CH:2][NH2:4]
bonds: broken N1-C2, C3-N4; formed C2-N4
barrier: 62.3 ± 0.4 kcal/mol
reaction energy: 21.1 ± 0.4 kcal/mol

reactant: NC[N:2](C=[S:3])[CH3:1]
product: NC/[N:2]=C/[S:3][CH3:1]
bonds: broken C1-N2; formed C1-S3
barrier: 69.5 ± 0.5 kcal/mol
reaction energy: 8.9 ± 0.4 kcal/mol

reactant: C[C@@H]1CCC[O:1][C@:2]1(C)[NH2:3]
product: CC(CCC[OH:1])[C:2](C)=[NH:3]
bonds: broken O1-C2, N3-H4; formed O1-H4
barrier: 56.5 ± 0.6 kcal/mol
reaction energy: 9.4 ± 0.6 kcal/mol

reactant: C[C@@H]1CCC[O:1][C@@:2]1(N)[CH3:3]
product: CC(CCC[OH:1])[C:2](N)=[CH2:3]
bonds: broken O1-C2, C3-H4; formed O1-H4
barrier: 61.5 ± 0.6 kcal/mol
reaction energy: 16.9 ± 0.6 kcal/mol

reactant: C[C@@H]1CCCO[C@:1]1([CH3:2])[NH2:3]
product: CC1CCCO[C:1]1=[CH2:2].[NH3:3]
bonds: broken C1-N3, C2-H4; formed N3-H4
barrier: 79.7 ± 0.6 kcal/mol
reaction energy: 21.6 ± 0.6 kcal/mol

reactant: C[C@@H]1C[CH2:1][CH2:2][O:3][C@]1(C)N
product: C[C@H](C[CH:1]=[CH2:2])[C@@](C)(N)[OH:3]
bonds: broken C1-H4, C2-O3; formed O3-H4
barrier: 83.5 ± 0.6 kcal/mol
reaction energy: 13.9 ± 0.6 kcal/mol

reactant: C[C@@H:1]1CCCO[C@@:2]1(N)[CH3:3]
product: C[CH2:1]CCCO[C:2](N)=[CH2:3]
bonds: broken C1-C2, C3-H4; formed C1-H4
barrier: 101.3 ± 0.6 kcal/mol
reaction energy: 19.0 ± 0.6 kcal/mol

reactant: CC(=O)C#C/C(C=[O:3])=[CH:2]/O[CH3:1]
product: CC(=O)C#C/C(=C/[OH:3])[CH:2]1O[CH2:1]1
bonds: broken C1-H4; formed C1-C2, O3-H4
barrier: 66.8 ± 2.0 kcal/mol
reaction energy: 8.2 ± 0.4 kcal/mol

reactant: CO/C=C(\C=O)[C:1]#[C:2]C([CH3:3])=[O:4]
product: CO/C=C(\C=O)[C:1]1=[CH:2]C(=[CH2:3])[O:4]1
bonds: broken C3-H5; formed C1-O4, C2-H5
barrier: 120.1 ± 0.5 kcal/mol
reaction energy: 10.3 ± 0.5 kcal/mol